[1,3] shift of a group, calculated reaction energy and barrier (gas phase, no zero-point energy; closed-shell steps only; from a machine-learned potential)

(reaction energy, barrier; kcal/mol)
- C/[O+]=C(\O)CF → C[OH+]C(=O)CF: 20.7 ± 0.4, 53.4 ± 0.4
- CCC(=O)C(F)P → CC/C(=C\F)OP: 8.9 ± 0.5, 60.0 ± 0.5
- C=CC(F)OC(C)=N → C=CC(F)NC(C)=O: -15.4 ± 0.6, 58.0 ± 0.6
- C1NC2N=C1ON2 → C1=NC2(CN2)ON1: -58.0 ± 2.1, 16.7 ± 2.1
- [NH+]#CCC(F)F → N=C(F)C[CH+]F: 41.5 ± 0.4, 44.6 ± 0.4
- CO/C=C\C(C)=N → CC(=N)C(C)C=O: -17.5 ± 0.5, 75.5 ± 0.5
- C=C1C(C)(C)C1(C)F → CC1=C(CF)C1(C)C: 11.6 ± 0.6, 70.8 ± 0.6
- C=CC1(N)CO1 → NC1=CCCO1: -23.3 ± 0.4, 50.8 ± 2.0
- C/C=C1\OC=CN1SCC → CCSC(C)c1ncco1: -30.6 ± 0.7, 31.6 ± 2.1
- CPNC#CN → CPC(N)=C=N: -8.0 ± 0.4, 53.5 ± 0.4